Calculated reaction energies (gas phase, electronic energies; products apart; machine-learned potential, ±0.5 kcal/mol)

# CC(=O)CC(O)O
  C=C(C)O.O=CO   ΔE = 14 kcal/mol  (loss of formic acid)
  CC(=O)CC=O.O   ΔE = 15 kcal/mol  (loss of water)
  C[C@]1(O)C[C@H](O)O1   ΔE = 15 kcal/mol
  C[C@]1(O)C[C@@H](O)O1   ΔE = 14 kcal/mol
  CC(=O)/C=C/O.O   ΔE = 17 kcal/mol  (loss of water)
  C=CO.CC(=O)O   ΔE = 12 kcal/mol  (loss of acetic acid)
  C=C(O)CC(O)O   ΔE = 13 kcal/mol  ([1,3] hydrogen shift)
  C/C(O)=C\C(O)O   ΔE = 14 kcal/mol  ([1,3] hydrogen shift)
  C/C(O)=C/C(O)O   ΔE = 9 kcal/mol  ([1,3] hydrogen shift)
  CC(=O)CC(=O)O.[H][H]   ΔE = 12 kcal/mol  (loss of hydrogen)

---

# C=CCCC(O)(O)C(C)C
  C=CCCC(=O)C(C)C.O   ΔE = 7 kcal/mol  (loss of water)
  C=CCCC(O)=C(C)C.O   ΔE = 19 kcal/mol  (loss of water)
  C=CCCC(=O)O.CCC   ΔE = -1 kcal/mol
  C=CCC.CC(C)C(=O)O   ΔE = -2 kcal/mol
  CC1(C)CCCCC1(O)O   ΔE = -23 kcal/mol
  C=CCC=C(O)O.CCC   ΔE = 24 kcal/mol

---

# CC(O)(O)c1ccc(F)cc1
  CC(=O)c1ccc(F)cc1.O   ΔE = 5 kcal/mol  (loss of water)
  CC(=O)O.Fc1ccccc1   ΔE = -1 kcal/mol  (loss of acetic acid)
  C.O=C(O)c1ccc(F)cc1   ΔE = -6 kcal/mol  (loss of methane)

---

# OC(O)(CC(F)(F)F)c1ccccc1
  O.O=C(CC(F)(F)F)c1ccccc1   ΔE = 7 kcal/mol  (loss of water)
  CC(F)(F)F.O=C(O)c1ccccc1   ΔE = -7 kcal/mol

---

# CSC(O)(O)CB(O)O
  C=C(O)O.CSB(O)O   ΔE = 14 kcal/mol
  CS.O=C(O)CB(O)O   ΔE = -3 kcal/mol  (loss of methanethiol)
  CSC(=O)CB(O)O.O   ΔE = 3 kcal/mol  (loss of water)
  C/[S+]=C(\O)C=[B-](O)O.O   ΔE = 10 kcal/mol  (loss of water)
  CB(O)O.CSC(=O)O   ΔE = -2 kcal/mol

---

# C#CCC(O)(O)C1CO1
  C=C=C.O=C(O)C1CO1   ΔE = 4 kcal/mol
  C#CCC(=O)C1CO1.O   ΔE = 12 kcal/mol  (loss of water)
  C#CCC(O)(O)C(C)=O   ΔE = -27 kcal/mol

---

# CC(O)(O)CC(=O)O
  CC(=O)CC(=O)O.O   ΔE = 10 kcal/mol  (loss of water)
  CC1(O)CC(=O)O1.O   ΔE = 22 kcal/mol  (loss of water)
  C/C(O)=C\C(=O)O.O   ΔE = 15 kcal/mol  (loss of water)
  C=C(O)CC(=O)O.O   ΔE = 20 kcal/mol  (loss of water)
  CC(O)(O)C=C(O)O   ΔE = 23 kcal/mol  ([1,3] hydrogen shift)
  C.O=C(O)CC(=O)O   ΔE = 0 kcal/mol  (loss of methane)

---

# CC#CCC(O)(O)C1CO1
  C=C=CC.O=C(O)C1CO1   ΔE = 7 kcal/mol
  CC#CCC(=O)C1CO1.O   ΔE = 12 kcal/mol  (loss of water)
  CC#CCC(O)(O)CC=O   ΔE = -22 kcal/mol
  CC#CC/C(O)=C1\CO1.O   ΔE = 34 kcal/mol  (loss of water)
  CC#CC.O=C(O)C1CO1   ΔE = 3 kcal/mol